Calculated reactions, lowest barriers found (electronic energies, gas phase; relative to the pair in contact; products in contact; closed-shell steps only; machine-learned potential, ±4 kJ/mol)

product, barrier, reaction energy (kJ/mol)

Reactions of C=[N+]([O-])[O-].CC(=N)S(C)(=O)=O
CC[N+](=O)[O-].CS(=O)([O-])=C=N	255	+72  (substitution at carbon)

---

Reactions of C=[N+]([O-])[O-].COc1ccc(C2CO2)cc1
COc1ccc(C([O-])CC[N+](=O)[O-])cc1	76	-99